Partners for N#C/C=C\F: lowest calculated barriers found (gas phase, electronic energies; relative to separate molecules; closed-shell steps only; from a machine-learned potential, ±0.6 kcal/mol)

| partner | products | barrier (kcal/mol) | reaction energy (kcal/mol) |
|---|---|---|---|
| trimethylphosphine | CP(C)CC(F)CC#N | 80 | -26 |
| isoprene | CC1=CC[C@@H](C#N)[C@@H](F)C1 | 22 | -48 |
| pyridine | N#C[C@@H]1[C@H]2C=C[C@H](N=C2)[C@@H]1F | 33 | -4 |
| silane | FCC=C=N[SiH3] | 49 | -21 |
| hydroxyborane | N#CC(BO)CF | 19 | -36 |
| dimethylborane | CB(C)/N=C\C=C/F | 11 | -39 |
| hydrogen bromide | N=C(Br)/C=C\F | 32 | -4 |
| hydrogen peroxide | N=C(/C=C\F)OO | 49 | -15 |
| phosphaethene | FC1C=C=NCP1 | 23 | 7 |
| formonitrile oxide | N#C[C@@H]1C=NO[C@@H]1F | 14 | -47 |
| 2-methoxybutadiene | COC1=CC[C@@H](C#N)[C@@H](F)C1 | 24 | -47 |
| ammonia | N#C[CH-]C([NH3+])F | 24 | 23 |